[1,2] shift of a group: 6 computed examples (electronic energies, gas phase; closed-shell steps only)

(barrier; kJ/mol)
C=C(F)C(=C)C(C)(N)N(P)Cl → C=C(F)C(=C)C(C)(N)N=[PH2]Cl: 149 ± 9
C/C(C#N)=C(/F)C=O → [C-]#[N+]/C(C)=C(\F)C=O: 244 ± 2
O=NC1NCB1N=S → O=NC1NCB=[N+]1[S-]: 159 ± 9
C[C@H]1N(N)SCO[C@]1(C)F → CC1/S(=N/N)COC1(C)F: 271 ± 9
C=CCCC(=O)C=[N+]([O-])[O-] → C=CCCC(=O)C([O-])N=O: 289 ± 9
C[SiH2]CC1CSNO1 → C[SiH2]CC1CS(=N)O1: 173 ± 9